Easiest computed reactions found for N#CCS, by partner (gas phase, electronic energies; reactants and products apart; closed-shell steps only)

| partner | products | barrier (kcal/mol) | reaction energy (kcal/mol) |
|---|---|---|---|
| hydroxyborane | OB/N=C/CS | 19.9 ± 0.4 | -32.2 ± 0.4 |
| vinyl alcohol | N=C(CS)CC=O | 22.6 ± 0.5 | -18.2 ± 0.5 |
| trimethylamine | CN(C)C.N=C=CS | 27.8 ± 0.6 | 23.7 ± 0.6 |
| isoprene | CC1=CCN=C(CS)C1 | 29.0 ± 0.6 | -27.0 ± 0.6 |
| methyl vinyl ether | COC(C)SCC#N | 34.3 ± 0.6 | -23.9 ± 0.6 |
| aniline | N=C1C=CC=CC1C(=N)CS | 35.2 ± 0.8 | 16.9 ± 0.8 |
| hydrogen chloride | N=C(Cl)CS | 36.6 ± 0.3 | -6.0 ± 0.4 |
| methylamine | CNC(=N)CS | 46.2 ± 0.4 | -17.7 ± 0.4 |
| hydrogen peroxide | N=C(CS)OO | 47.5 ± 0.4 | -16.9 ± 0.4 |
| methanethiol | CSC(=N)CS | 48.4 ± 0.4 | -13.8 ± 0.4 |
| silane | [SiH3]/N=C/CS | 50.0 ± 0.4 | -23.2 ± 0.4 |